Computed reactions and barriers (gas phase, electronic energies; products apart; from a machine-learned potential, ±0.7 kcal/mol)

reactant: CC[C@@]1(C)NC=C[C@@:1]1([NH2:2])[OH:3]
product: CCC1(C)NC=C[C:1]1=[O:3].[NH3:2]
bonds: broken C1-N2, O3-H4; formed N2-H4
reaction energy: -4.2 kcal/mol
barrier: 42.4 kcal/mol

reactant: CC[C@@]1(C)NC=C[C@@:1]1([NH2:2])[OH:3]
product: CCC1(C)NC=C[C:1]1=[NH:2].[OH2:3]
bonds: broken C1-O3, N2-H4; formed O3-H4
reaction energy: 2.2 kcal/mol
barrier: 43.5 kcal/mol

reactant: CC[C@@]1(C)N[CH:1]=[CH:2][C@]1(O)[NH2:3]
product: CC[C@@]1(C)N[CH2:1][C@H:2]2[C@]1(O)[NH:3]2
bonds: broken N3-H4; formed C1-H4, C2-N3
reaction energy: 13.9 kcal/mol
barrier: 89.7 kcal/mol